Computed reactant, transition state and product (gas phase, no zero-point energy; machine-learned potential, ±1.9 kJ/mol)

O=C(O)[C@@H]1[C@@H]2[C@@H](C3CC3)[C@H]12 → OC(O)=CC1C=C1C1CC1

20
reactant, positions in Å
C -0.825 -0.024 -1.113
C -1.768 1.022 -0.595
C -1.408 -0.139 0.261
C 0.077 -0.181 0.069
C -1.287 2.407 -0.313
O -0.474 2.743 0.508
O -1.889 3.295 -1.138
C 0.756 -1.492 0.248
C 2.246 -1.575 0.061
C 1.655 -1.684 1.438
H -0.966 -0.670 -1.961
H -2.752 1.003 -1.047
H -2.063 -0.905 0.637
H 0.654 0.678 0.398
H -1.525 4.159 -0.911
H 0.182 -2.354 -0.069
H 2.648 -2.469 -0.389
H 2.762 -0.661 -0.193
H 1.662 -2.648 1.920
H 1.772 -0.838 2.100

20
transition state, 277 kJ/mol above the reactant
C -0.947 -0.591 -1.413
C -2.118 1.008 -0.346
C -1.699 -0.410 -0.180
C -0.152 -0.549 -0.305
C -1.219 2.017 -0.108
O -0.078 1.815 0.458
O -1.468 3.260 -0.584
C 0.833 -1.510 0.252
C 2.299 -1.183 0.152
C 1.604 -1.116 1.481
H -1.048 -0.771 -2.470
H -3.000 1.222 -0.932
H -2.334 -1.174 0.247
H 0.195 0.667 0.044
H -0.737 3.812 -0.289
H 0.569 -2.555 0.162
H 2.981 -2.000 -0.027
H 2.561 -0.249 -0.323
H 1.818 -1.887 2.204
H 1.400 -0.138 1.891

20
product, 112 kJ/mol relative to the reactant
C -0.961 -0.957 -1.605
C -1.210 1.406 -0.437
C -1.476 -0.059 -0.502
C -0.377 -1.094 -0.450
C -0.116 2.022 -0.898
O 0.941 1.444 -1.523
O 0.074 3.354 -0.776
C 0.620 -1.641 0.447
C 1.215 -0.690 1.466
C 0.254 -1.739 1.913
H -1.055 -1.241 -2.639
H -1.953 2.039 0.024
H -2.426 -0.331 -0.048
H 0.749 0.503 -1.631
H 0.887 3.567 -1.241
H 1.267 -2.408 0.046
H 2.260 -0.820 1.700
H 0.867 0.331 1.428
H 0.638 -2.590 2.453
H -0.742 -1.426 2.183

Bond lengths, start to saddle to product (Å; atoms in order): C1–C2 1.50, 2.25, 2.65; C4–H14 1.08, 1.31, 2.28; O6–H14 2.36, 1.25, 0.97


OC1[C@H]2C[C@H]12 → C=C/C=C/O

11
reactant, positions in Å
C 0.776 -0.179 -0.140
C -0.474 -0.628 0.533
C -0.454 0.709 -0.125
C 0.181 0.313 -1.414
O -0.512 -0.704 1.921
H 1.747 0.002 0.286
H -1.063 -1.436 0.111
H -0.582 1.681 0.314
H 0.731 1.085 -1.934
H -0.334 -0.390 -2.061
H 0.015 0.016 2.276

11
transition state, 157 kJ/mol above the reactant
C 0.391 0.363 0.227
C -0.266 -0.704 0.788
C -0.416 1.418 -0.486
C -0.000 0.538 -1.487
O 0.195 -1.442 1.829
H 1.442 0.523 0.449
H -1.282 -0.949 0.520
H -1.476 1.441 -0.256
H 1.028 0.549 -1.829
H -0.661 -0.123 -2.048
H 1.077 -1.140 2.063

11
product, -129 kJ/mol relative to the reactant
C 0.272 -0.089 0.283
C -0.313 -0.605 1.370
C -0.495 0.399 -0.847
C 0.043 0.929 -1.953
O 0.321 -1.084 2.471
H 1.355 -0.027 0.230
H -1.386 -0.688 1.464
H -1.574 0.323 -0.768
H 1.114 1.021 -2.067
H -0.578 1.277 -2.764
H 1.270 -0.983 2.351

Bond lengths, start to saddle to product (Å; atoms in order): C1–C4 1.49, 1.77, 2.47; C2–C3 1.49, 2.48, 2.44


O=C(/N=C1/NP1)SC#CF → N=c1nc(SC#CF)o[pH]1 ([1,5] shift of a group)

12
reactant, positions in Å
O 0.561 -0.374 0.798
C 0.132 0.499 0.094
N -0.431 0.374 -1.191
C -0.857 -0.796 -1.449
N -1.391 -1.469 -2.471
P -1.052 -2.553 -1.078
S 0.139 2.237 0.491
C 0.838 2.180 2.022
C 1.336 2.194 3.114
F 1.866 2.204 4.274
H -1.067 -1.420 -3.427
H 0.331 -2.813 -1.287

12
transition state, 43 kJ/mol above the reactant
O 0.166 -0.452 0.640
C -0.030 0.552 -0.065
N -0.534 0.590 -1.344
C -0.920 -0.636 -1.606
N -1.378 -1.461 -2.503
P -0.708 -2.096 -0.674
S 0.328 2.186 0.497
C 0.941 1.864 2.033
C 1.385 1.722 3.139
F 1.857 1.557 4.313
H -1.351 -1.305 -3.505
H 0.651 -2.258 -1.034

12
product, -100 kJ/mol relative to the reactant
O 0.007 -0.528 0.604
C -0.094 0.545 -0.198
N -0.529 0.478 -1.401
C -0.878 -0.856 -1.702
N -1.406 -1.292 -2.766
P -0.465 -1.923 -0.248
S 0.353 2.105 0.453
C 0.928 1.685 1.979
C 1.366 1.514 3.084
F 1.825 1.310 4.255
H -1.526 -0.528 -3.432
H 0.825 -2.249 -0.735

Bond lengths, start to saddle to product (Å; atoms in order): N5–P6 1.80, 2.05, 2.76; O1–P6 3.30, 2.28, 1.70